Lowest calculated barriers found (electronic energies, gas phase; machine-learned potential)

CSN/C(CN)=N/SCO
→ CSN(SCO)C(=N)CN: activation energy 2.36 ± 0.09 eV, energy change 0.10 ± 0.03 eV  ([1,3] shift of a group)